Isomers, calculated energies in kcal/mol (gas phase, no zero-point energy; best shapes found)

| isomer | energy |
|---|---|
| COC(Cl)=C=C(C)S | 0.0 |
| COC#CC(C)(S)Cl | 13.1 ± 0.6 |
| CO[C]/C(S)=C(\C)Cl | 25.7 ± 0.6 |
| C[O+]=C=CC(C)([S-])Cl | 51.6 ± 2.1 |

---

| isomer | energy |
|---|---|
| C=C=[NH+]B(O)O | 0.0 |
| [NH+]#CCB(O)O | 0.2 ± 0.4 |
| [NH2+]=C=CB(O)O | 10.8 ± 0.4 |
| N#CCB(O)[OH2+] | 21.3 ± 0.4 |